SCBr with 10 partners: lowest calculated barriers found (gas phase, electronic energies; reactants and products apart; from a machine-learned potential)

| partner | products | barrier (kJ/mol) | reaction energy (kJ/mol) |
|---|---|---|---|
| water | Br.OCS | 161 ± 1 | 23 ± 1 |
| silane | [H][H].[SiH3]SCBr | 209 ± 1 | -37 ± 1 |
| phosphaethene | CPSCBr | 123 ± 1 | -170 ± 1 |
| 1-methoxybutadiene | C/C=C\C(OC)SCBr | 104 ± 3 | -80 ± 3 |
| cyclopentadiene | BrCSC1C=CCC1 | 105 ± 2 | -89 ± 2 |
| phosphine | [PH4]SCBr | 154 ± 1 | 98 ± 1 |
| 2-methoxybutadiene | C=CC(C)(OC)SCBr | 144 ± 3 | -82 ± 3 |
| hydrogen peroxide | O.O=[SH]CBr | 141 ± 2 | -177 ± 1 |
| formonitrile oxide | C=S.O/N=C\Br | 111 ± 2 | -26 ± 2 |
| hydroxyborane | [OH2+][BH2-]SCBr | 86 ± 1 | -13 ± 1 |